Reactions found by calculation (gas phase, electronic energies; closed-shell steps only; machine-learned potential)

C[C@H]1C[C@@H](C)[C@@:1]12[CH2:2][S:3]2 → C[C@H]1C[C@@H](C)/[C:1]1=[CH:2]/[SH:3] (rearrangement): broken C1-S3, C2-H4; formed S3-H4; barrier 233 ± 9 kJ/mol, ΔE 21 ± 2 kJ/mol

C[C@H]1C[C@@H](C)[C@:1]12S[CH2:2]2 → C[C@H]1C[C@@H](C)/[C:1]1=[S+]/[CH2-:2] (ring opening): broken C1-C2; barrier 236 ± 2 kJ/mol, ΔE 169 ± 2 kJ/mol

C[C@H]1C[C@@H:1](C)[C@@:2]12C[S:3]2 → CC1C[C:1](C)=[C:2]1C[SH:3] (rearrangement): broken C1-H4, C2-S3; formed S3-H4; barrier 248 ± 2 kJ/mol, ΔE 19 ± 2 kJ/mol

C[C@H]1C[C@@H:1](C)[C@@:2]12[CH2:3][S:4]2 → C[C@H]1C[C@@H:1](C)[CH2:3][C:2]1=[S:4] (rearrangement): broken C1-C2, C3-S4; formed C1-C3; barrier 264 ± 9 kJ/mol, ΔE -87 ± 2 kJ/mol